Computed reactions, easiest found (electronic energies, gas phase; relative to separate molecules; closed-shell steps only; ±0.8 kcal/mol)

Reactant: C#CCCO.N[C@H]1C[C@@H]1NF
Product: C=C(CCO)N(F)[C@H]1C[C@@H]1N
Barrier: 56.7 kcal/mol
Reaction energy: -34.6 kcal/mol